Computed reactions, easiest found (gas phase, no zero-point energy; reactants and products apart; closed-shell steps only; machine-learned potential, ±0.03 eV)

reaction, reaction energy, barrier (eV)
C=CC1=C(S)C1.OC#CS>>CC(C(S)=C=O)C1=C(S)C1,-2.34,0.56
C=CC1=C(S)C1.OC#CS>>CC(C(O)=C=S)C1=C(S)C1,-1.70,0.56
C=CC1=C(S)C1.OC#CS>>C=CC12CC1(S)C(O)=[C-][SH+]2,-1.02,0.64
C=CC1=C(S)C1.OC#CS>>C=CC1(/C(S)=C/O)CC1=S,-2.75,0.93
C/C=C1\OB1O.CC(C)=C(S)Cl>>CCC1(C(C)(C)C(=S)Cl)OB1O,-1.26,0.92
C/C=C1\OB1O.CC(C)=C(S)Cl>>C[C@H]([C@H]1OB1O)C(C)(C)C(=S)Cl,-1.23,1.00
C/C=C1\OB1O.CC(C)=C(S)Cl>>C/C=C\OB(O)SC(Cl)=C(C)C,-2.68,1.01
C/C=C1\OB1O.CC(C)=C(S)Cl>>C/C=C1\OB(O)C(C)(C)C1(S)Cl,-2.83,1.03
C/C=C1\OB1O.CC(C)=C(S)Cl>>C=C(C)[C@](S)(Cl)[C@]1(CC)OB1O,-1.11,1.58
C/C=C1\OB1O.CC(C)=C(S)Cl>>C/C=C1\OB1OC(C)(C)C(S)Cl,-0.57,2.06
C=CC/C=C/O.NC(N)=C(O)O>>CC(C/C=C/O)OC(O)=C(N)N,-0.75,1.88
C=CC/C=C/O.NC(N)=C(O)O>>NC(NCCC/C=C/O)=C(O)O,-0.87,2.69
C=C(N)C(C)NCO>>C=C(N)C(C)N.C=O,0.76,1.85
C=C(N)C(C)NCO>>C[C@H]1NCO[C@]1(C)N,-0.41,1.87
C=C(N)C(C)NCO>>C=NC(C)C(=C)N.O,0.51,2.03
C=C(N)C(C)NCO>>C/C=C(/C)N.N=CO,0.15,2.35
C=C(N)C(C)NCO>>CC(=N)C(C)NCO,-0.08,2.93
C[BH2-][N+]#CCc1ccc([N+](=O)[O-])cc1>>C[BH2-][N+]#CCc1ccc(ON=O)cc1,0.01,2.77
F/N=C1\OCOC1S>>OCO/C(C=S)=N\F,0.58,2.00